Computed reactions and their energies (gas phase, electronic energies; closed-shell steps only; ±0.7 kcal/mol)

# CC(=S)C#CC(C)C(C)C

| product | reaction energy (kcal/mol) |
|---|---|
| C=C(S)C#CC(C)C(C)C | 5.1 |
| CC(S)=C=C1CC1C(C)C | 20.6 |
| C=C1C=C(C(C)C(C)C)S1 | -7.9 |
| CC1=C([C@@H]2C[C@@H]2C(C)C)S1 | 21.4 |
| C=C1S/C1=C\C(C)C(C)C | 5.8 |

# C=C/C(N=O)=C(C)\N=C/C

| product | reaction energy (kcal/mol) |
|---|---|
| CC1=NC(C)CC=C1N=O | -18.0 |